Calculated barriers (gas phase, no zero-point energy; closed-shell steps only)

{
 "reactant": "N=C(CF)NC1(O)CC1",
 "reactions_kcal_mol": [
  {
   "product": "CC/C(O)=N/C(=N)CF",
   "barrier": 53,
   "error": 2
  },
  {
   "product": "CCC(=O)NC(=N)CF",
   "barrier": 59,
   "error": 2
  },
  {
   "product": "N/C(CF)=N\\C1(O)CC1",
   "barrier": 59,
   "error": 1
  }
 ]
}

{
 "reactant": "C=C(CC)C1=COC1C",
 "reactions_kcal_mol": [
  {
   "product": "C=C(CC)/C(C=O)=C\\C",
   "barrier": 26,
   "error": 1,
   "type": "ring opening"
  },
  {
   "product": "C=C/C(C=O)=C(\\C)CC",
   "barrier": 61,
   "error": 1
  }
 ]
}

{
 "reactant": "CC(C)OC(C)(C)C#N",
 "reactions_kcal_mol": [
  {
   "product": "CC(C)=C=N.CC(C)=O",
   "barrier": 59,
   "error": 1,
   "type": "loss of acetone"
  },
  {
   "product": "CC(C)OC1(C)CC1=N",
   "barrier": 115,
   "error": 1
  }
 ]
}

{
 "reactant": "C=N/C=N\\C=N\\C",
 "reactions_kcal_mol": [
  {
   "product": "CN1C=NC=NC1",
   "barrier": 8,
   "error": 1,
   "type": "ring closure (ring of 6)"
  },
  {
   "product": "CN=C=N/C=N\\C",
   "barrier": 26,
   "error": 1,
   "type": "[1,5] hydrogen shift"
  }
 ]
}

{
 "reactant": "CCCC(C)NP",
 "reactions_kcal_mol": [
  {
   "product": "C[C@@H](N)C[C@H](C)P",
   "barrier": 77,
   "error": 1
  },
  {
   "product": "C/C=N\\P.CCC",
   "barrier": 102,
   "error": 1
  }
 ]
}

{
 "reactant": "CC1CC(Cl)=C1Cl",
 "reactions_kcal_mol": [
  {
   "product": "C=C(Cl)/C(Cl)=C/C",
   "barrier": 35,
   "error": 1,
   "type": "ring opening"
  },
  {
   "product": "C=C(Cl)/C(Cl)=C\\C",
   "barrier": 40,
   "error": 1,
   "type": "ring opening"
  },
  {
   "product": "Cl[C@H]1C[C@@H]2C[C@@]21Cl",
   "barrier": 84,
   "error": 2
  },
  {
   "product": "CC1CC1=C(Cl)Cl",
   "barrier": 93,
   "error": 1
  }
 ]
}

{
 "reactant": "C/C=N/[C@H](C)[C@@H](C)NO",
 "reactions_kcal_mol": [
  {
   "product": "C[C@H]1NO[C@H](C)N[C@@H]1C",
   "barrier": 54,
   "error": 1
  },
  {
   "product": "C/C=N/CC.C=CNO",
   "barrier": 57,
   "error": 1
  },
  {
   "product": "C/C=N/C(C)C(C)=N.O",
   "barrier": 62,
   "error": 1,
   "type": "loss of water"
  },
  {
   "product": "C=CC(C)NO.CC=N",
   "barrier": 69,
   "error": 1
  },
  {
   "product": "C/C=N/C(C)O.CC=N",
   "barrier": 71,
   "error": 2
  }
 ]
}

{
 "reactant": "C[C@H]1C[C@@](CO)(C(=N)F)S1",
 "reactions_kcal_mol": [
  {
   "product": "C[C@H]1C[C@](C#N)(CO)S1.F",
   "barrier": 52,
   "error": 1,
   "type": "loss of hydrogen fluoride"
  },
  {
   "product": "C=O.C[C@H]1C[C@@H](C(=N)F)S1",
   "barrier": 95,
   "error": 1,
   "type": "loss of formaldehyde"
  }
 ]
}

{
 "reactant": "NC[OH+][B-](F)(F)F",
 "reactions_kcal_mol": [
  {
   "product": "[NH3+]CO[B-](F)(F)F",
   "barrier": 25,
   "error": 1,
   "type": "[1,3] hydrogen shift"
  },
  {
   "product": "F.NCOB(F)F",
   "barrier": 31,
   "error": 1,
   "type": "loss of hydrogen fluoride"
  },
  {
   "product": "[H][H].[NH2+]=CO[B-](F)(F)F",
   "barrier": 73,
   "error": 1,
   "type": "loss of hydrogen"
  }
 ]
}

{
 "reactant": "Cc1nc(F)c(O)o1",
 "reactions_kcal_mol": [
  {
   "product": "CC(=O)N=C=C=O.F",
   "barrier": 69,
   "error": 1,
   "type": "loss of hydrogen fluoride"
  },
  {
   "product": "C/C(O)=N/C(F)=C=O",
   "barrier": 71,
   "error": 1
  },
  {
   "product": "C=C1N=C(F)C(O)O1",
   "barrier": 80,
   "error": 1,
   "type": "[1,5] hydrogen shift"
  },
  {
   "product": "C=C1NC(F)=C(O)O1",
   "barrier": 84,
   "error": 1,
   "type": "[1,3] hydrogen shift"
  },
  {
   "product": "CC1N=C(F)C(=O)O1",
   "barrier": 93,
   "error": 1,
   "type": "[1,5] hydrogen shift"
  }
 ]
}

{
 "reactant": "C[SiH2]N(C#N)C(O)(S)Cl",
 "reactions_kcal_mol": [
  {
   "product": "C[SiH2]N(C#N)C(=O)S.Cl",
   "barrier": 20,
   "error": 1,
   "type": "loss of hydrogen chloride"
  },
  {
   "product": "C[SiH2]N(C#N)C(O)=S.Cl",
   "barrier": 22,
   "error": 1,
   "type": "loss of hydrogen chloride"
  },
  {
   "product": "C[SiH2]N=C=N.O=C(S)Cl",
   "barrier": 36,
   "error": 1
  },
  {
   "product": "C[SiH2]N=C=N.OC(=S)Cl",
   "barrier": 39,
   "error": 1
  },
  {
   "product": "C[SiH2]N(C#N)C(=O)Cl.S",
   "barrier": 39,
   "error": 1,
   "type": "loss of hydrogen sulfide"
  },
  {
   "product": "C[SiH2]NC#N.O=C(S)Cl",
   "barrier": 43,
   "error": 1
  },
  {
   "product": "C[SiH2]NC#N.OC(=S)Cl",
   "barrier": 46,
   "error": 1
  }
 ]
}

{
 "reactant": "CC(C)[C@H]1OP[C@H]1P",
 "reactions_kcal_mol": [
  {
   "product": "CC(C)/C=C\\P.O=P",
   "barrier": 39,
   "error": 1,
   "type": "retro-[2+2] cycloaddition"
  },
  {
   "product": "CC(C)C(C=P)OP",
   "barrier": 50,
   "error": 1
  },
  {
   "product": "CC(C)C1OP2[PH3]C12",
   "barrier": 54,
   "error": 1
  },
  {
   "product": "CC(C)C(O)C(=P)P",
   "barrier": 79,
   "error": 1
  }
 ]
}